Calculated reactions (gas phase, no zero-point energy; relative to separate molecules; closed-shell steps only; from a machine-learned potential, ±0.7 kcal/mol)

COC[O+:1](Cc1ccco1)[CH2:2][O:3][CH3:4] → COC[O+:1](Cc1ccco1)[CH3:4].[CH2:2]=[O:3] (loss of formaldehyde): broken O1-C2, O3-C4; formed O1-C4; Ea = 60.8 kcal/mol

CO[CH2:5][O+:4](Cc1ccco1)[CH2:3][O:2][CH3:1] → C[O+]=[CH2:5].[CH4:1].c1coc(C[O:4][CH:3]=[O:2])c1 (fragmentation): broken C1-O2, C3-H6, O4-C5; formed C1-H6; Ea = 87.6 kcal/mol

COC[O+](COC)Cc1c[cH:1][cH:2][o:3]1 → COC[O+](COC)CC(C=[C:1]=[CH2:2])=[O:3] (rearrangement): broken C1-H4, C2-O3; formed C2-H4; Ea = 89.5 kcal/mol

C#CC[CH2:1][O:2]C(=O)OC.F[B:3](F)[F:4] → C#CC[CH2:1][F:4].COC(=O)[O:2][B:3](F)F (exchange): broken C1-O2, B3-F4; formed C1-F4, O2-B3; Ea = 45.8 kcal/mol

C#CCCOC(=O)[O:1][CH3:2].F[B:3](F)[F:4] → C#CCCOC(=O)[O:1][B:3](F)F.[CH3:2][F:4] (exchange): broken O1-C2, B3-F4; formed O1-B3, C2-F4; Ea = 55.2 kcal/mol